Computed barriers and reaction energies (gas phase, no zero-point energy; from a machine-learned potential, ±2 kcal/mol)

C=[C:1]1N=C=C(F)[CH:2]1CC → C=[C:1]=N[C]/C(F)=[CH:2]\CC (ring opening): broken C1-C2; barrier 31 kcal/mol, ΔE = -8 kcal/mol